Retro-[2+2] cycloaddition, calculated (electronic energies, gas phase; products apart; closed-shell steps only; ±0.02 eV)

(barrier, reaction energy; eV)
CCC[NH+]1[BH2-]C(C)(C(=O)F)C1>>BNCCC.C=C(C)C(=O)F  1.69  0.17
CC1OCN1C>>C=NC.CC=O  1.77  0.03
CC1OCN1C>>C/C=N/C.C=O  1.78  0.15
CN1COC12CN2>>C=NC.O=C1CN1  1.84  0.19
O=C1CP(O)C1>>C=C=O.C=PO  2.02  1.40
C=C1CC(O)(C(=C)Cl)O1>>C=C(O)C(=C)Cl.C=C=O  2.05  0.48
CSCN(C)C1CCO1>>C=C.CSCN(C)C=O  2.23  -0.43
FC(F)=C=C1CCO1>>C=C.O=C=C=C(F)F  2.44  0.14
CC1(CN=O)COC1=O>>C=O.CC(=C=O)CN=O  2.67  1.64
O=C(F)C1=CC(Cl)O1>>C#CC(=O)F.O=CCl  2.82  0.48